Isomers, calculated energies in kcal/mol (gas phase, no zero-point energy; best shapes found; ±0.5 kcal/mol)

isomer,energy
CCC(=C=C(C)C)C=O,0
CCC#CC(C)(C)C=O,6
CC(C)(C=O)C=C1CC1,13
CCC1=C=C(C)C(C)O1,33

isomer,energy
CSC(=O)C#N,0
N=C1CSC1=O,2
COC(=S)C#N,12
[O-]C1=C=[NH+]CS1,30
CSN=C=C=O,50

isomer,energy
C=NCCC#CC(O)F,0
C=N[C@H]1C/C1=C\[C@@H](O)F,3
C=NCCC(F)=C=CO,4
C=NCCC(O)=C=CF,5
OC(F)C1=C=CCNC1,6

isomer,energy
CC#C/C(=C\F)C(C)=S,0
CC#C/C(CF)=C1/CS1,11
C=C=C=C(CF)C1CS1,15

isomer,energy
BSC(C)S(C)=O,0
C=C[S+](C)O[BH2-]S,13
[BH3-][S+]1CC1S(C)=O,34
[BH3-]/[S+]=C/CS(C)=O,37
[BH3-]S/C=C/[S+](C)O,48
[BH3-][S+]1CC1[S+]([CH2-])O,65

isomer,energy
COC(C=O)P(C)CN,0
COCP(CN)CC=O,0
CO[C@H]1[C@H](O)CP1CN,5